[R]C=C with methanethiol (addition): calculated barriers for 7 substituents R (electronic energies, gas phase; relative to separate molecules; lowest routes found)

R = chloromethyl: C=CCCl.CS → CSC(C)CCl

barrier, kcal/mol
C=Cc1ccc(N)cc1.CS → CSC(C)c1ccc(N)cc1: 39 ± 2
C=CO.CS → CSC(C)O: 40 ± 1
C=CCCO.CS → CSC(C)CCO: 41 ± 1
C=C[SiH3].CS → CSC(C)[SiH3]: 43 ± 1
C=CCCl.CS → CSC(C)CCl: 44 ± 1
C=CCC=C.CS → C=CCC(C)SC: 44 ± 1
C=C.CS → CCSC: 45 ± 1